Computed barriers and reaction energies (electronic energies, gas phase; products apart)

CC/C(CC=S)=[N:1]\[CH2:2][OH:3] → CCC(CC=S)=[NH:1].[CH2:2]=[O:3] (loss of formaldehyde): broken N1–C2, O3–H4; formed N1–H4; reaction energy 15.4 ± 0.6 kcal/mol; Ea = 44.1 ± 0.6 kcal/mol

CC/[C:1](C[CH:2]=[S:3])=N\[CH2:4]O → CC[C@@:1]1(/N=[CH:4]/O)C[C@H:2]1[SH:3] (rearrangement): broken C4–H5; formed C1–C2, S3–H5; reaction energy -3.6 ± 0.6 kcal/mol; Ea = 48.2 ± 0.7 kcal/mol

CC/C([CH2:1][CH:2]=[S:3])=[N:4]\CO → CCC1=[CH:1][CH2:2][S:3][N:4]1CO (rearrangement): broken C1–H5; formed C2–H5, S3–N4; reaction energy -6.2 ± 0.6 kcal/mol; Ea = 53.9 ± 0.6 kcal/mol

CC/C(=N\CO)[CH2:1]C=[S:2] → CCC(=N\CO)/[CH:1]=C/[SH:2] ([1,3] hydrogen shift): broken C1–H3; formed S2–H3; reaction energy -3.3 ± 0.6 kcal/mol; Ea = 54.4 ± 0.6 kcal/mol

OC/N=C(\C[CH3:1])C[CH:2]=[S:3] → OC/N=C1\C[CH2:1][CH:2]([SH:3])C1 (rearrangement): broken C1–H4; formed C1–C2, S3–H4; reaction energy -17.4 ± 0.6 kcal/mol; Ea = 61.3 ± 0.6 kcal/mol

CC(=[CH2:1])[C:2]1(C)CC[N:3]1[OH:4] → CC([CH3:1])=[C:2](C)CC[N:3]=[O:4] (rearrangement): broken C2–N3, O4–H5; formed C1–H5; reaction energy 0.6 ± 0.6 kcal/mol; Ea = 34.5 ± 0.6 kcal/mol

CC(=[CH2:1])[C:2]1(C)CC[N:3]1O → CC1=[C:2](C)CC[N:3](O)[CH2:1]1 ([1,3] shift of a group): broken C2–N3; formed C1–N3; reaction energy -21.0 ± 0.6 kcal/mol; Ea = 46.7 ± 2.1 kcal/mol